Computed reactions, easiest found (gas phase, no zero-point energy; products apart; ±0.7 kcal/mol)

product, barrier, reaction energy (kcal/mol)

Reactions of CCN1CC(C(C)=O)=C1O
CCN1C/C(=C(\C)O)C1=O	3	-14  ([1,5] hydrogen shift)
C=C(C(C)=O)/C(O)=N/CC	27	-15  (ring opening)
CC/N=C(\O)C1=C(C)OC1	46	12  ([1,5] shift of a group)
CCNCC(=C=O)C(C)=O	54	-8
C=C.CC(=O)C1=C(O)NC1	82	24  (loss of ethylene)